Isomers by computed energy, kcal/mol (electronic energies, gas phase; best shapes found; from a machine-learned potential, ±0.8 kcal/mol)

C/C=C(\S)C(=O)C(=S)SCC < C/C=C1\SC(S)(SCC)C1=O < CCSC(=S)[C@]1(O)C(=S)[C@H]1C
0, 2, 25

CC#CC1=N[C@]2(F)CC[C@H]1O2 < CC#C[C@]12N=C(F)C[C@@]1(C)O2 < CC#CC1(C(C)=O)CC(F)=N1 < C=C(F)/N=C(/C#CC)C(C)=O
0, 14, 15, 17